Calculated reaction path (gas phase, electronic energies; machine-learned potential, ±4 kJ/mol)

C[C@H]1C(S)[C@@H]1C → CCC(C)C=S

Reactant (Å):
C 0.278 0.959 1.807
C -0.391 0.547 0.524
C 0.030 -0.687 -0.213
C -0.991 -1.587 -0.852
C 0.300 0.666 -0.818
S 1.948 1.339 -0.892
H 1.336 0.708 1.795
H 0.189 2.034 1.968
H -0.183 0.452 2.655
H -1.451 0.769 0.477
H 0.907 -1.177 0.191
H -0.564 -2.141 -1.689
H -1.379 -2.309 -0.134
H -1.832 -1.006 -1.229
H -0.332 0.954 -1.646
H 2.428 0.488 -1.806

Transition state (Å), 235 kJ/mol above it:
C 0.321 0.927 1.793
C -0.328 0.513 0.500
C 0.138 -0.697 -0.224
C -0.802 -1.600 -0.959
C 0.315 0.902 -0.809
S 1.935 1.708 -0.951
H 1.401 0.818 1.730
H 0.109 1.974 1.999
H -0.060 0.324 2.616
H -1.405 0.637 0.470
H 1.062 -1.122 0.157
H -0.311 -2.112 -1.784
H -1.191 -2.355 -0.274
H -1.649 -1.038 -1.350
H -0.379 1.040 -1.628
H 1.139 0.087 -1.146

Product (Å), at -28 kJ/mol:
C 0.947 0.630 1.592
C -0.063 0.431 0.477
C 0.116 -0.947 -0.187
C -0.958 -1.309 -1.205
C -0.034 1.503 -0.572
S 1.104 2.631 -0.778
H 1.965 0.582 1.208
H 0.822 1.600 2.070
H 0.823 -0.148 2.345
H -1.077 0.449 0.897
H 0.125 -1.690 0.611
H -0.846 -2.342 -1.529
H -1.955 -1.201 -0.775
H -0.906 -0.681 -2.094
H -0.872 1.478 -1.267
H 1.103 -0.977 -0.655

Bond lengths, start to saddle to product (Å; atoms in order): C3–C5 1.51, 1.71, 2.48; S6–H16 1.34, 1.82, 3.61; C3–H16 3.11, 1.57, 1.09


Nc1ccc(CF)cc1.[N-]=[N+]=[N-] → NC1=CC=C(CF)[C@H]2N=N[N-][C@@H]12 ([3+2] cycloaddition)

Reactant (Å):
C -3.004 -1.216 0.150
F -3.941 -0.371 0.782
C -1.713 -0.527 -0.096
C -0.649 -0.641 0.802
C 0.557 0.004 0.594
C 0.737 0.808 -0.547
N 1.910 1.490 -0.740
C -0.329 0.921 -1.455
C -1.527 0.261 -1.231
H -3.475 -1.534 -0.781
H -2.879 -2.075 0.808
H -0.764 -1.258 1.686
H 1.370 -0.123 1.301
H 2.744 1.139 -0.248
H 2.082 1.791 -1.683
H -0.204 1.531 -2.342
H -2.332 0.358 -1.951
N 3.399 -0.755 2.582
N 3.799 -0.185 1.633
N 4.188 0.393 0.669

Transition state (Å), 182 kJ/mol above it:
C -2.062 -1.808 0.191
F -3.135 -1.420 1.032
C -1.106 -0.701 -0.034
C -0.216 -0.331 1.055
C 0.677 0.791 0.846
C 0.745 1.372 -0.472
N 1.677 2.419 -0.613
C -0.021 0.910 -1.501
C -0.978 -0.125 -1.261
H -2.512 -2.139 -0.745
H -1.576 -2.643 0.696
H -0.647 -0.427 2.046
H 0.852 1.480 1.662
H 2.528 2.156 -0.129
H 1.890 2.595 -1.583
H 0.095 1.324 -2.495
H -1.605 -0.466 -2.077
N 0.946 -1.768 1.209
N 2.025 -1.183 1.132
N 2.397 -0.025 0.972

Product (Å), at 131 kJ/mol:
C -2.096 -1.793 0.221
F -3.056 -1.407 1.186
C -1.107 -0.717 -0.023
C -0.085 -0.467 1.037
C 0.791 0.761 0.850
C 0.844 1.293 -0.555
N 1.879 2.205 -0.744
C -0.041 0.918 -1.502
C -1.060 -0.069 -1.201
H -2.650 -2.036 -0.686
H -1.608 -2.682 0.620
H -0.581 -0.437 2.015
H 0.527 1.589 1.513
H 2.662 1.911 -0.165
H 2.151 2.298 -1.709
H 0.025 1.325 -2.505
H -1.782 -0.315 -1.972
N 0.920 -1.592 1.090
N 2.078 -1.039 1.240
N 2.161 0.266 1.222

Bond lengths, start to saddle to product (Å; atoms in order): C4–N18 4.42, 1.85, 1.51; C5–N20 3.65, 1.91, 1.50


C=[O+]C.CC(=O)OC(=O)CC(F)F → C=O.CO/C(CC(F)F)=[O+]\C(C)=O (substitution at carbon)

Reactant (Å):
C 2.570 0.159 -0.348
C 1.231 -0.286 0.176
O 0.484 -1.024 -0.416
O 0.982 0.229 1.397
C -0.330 0.273 1.914
O -1.286 0.237 1.207
C -0.274 0.429 3.391
C 2.372 1.212 -1.419
F 1.569 2.196 -0.949
F 1.729 0.667 -2.494
H 3.172 0.582 0.451
H 3.082 -0.693 -0.790
H -1.279 0.518 3.784
H 0.232 -0.430 3.827
H 0.309 1.314 3.636
H 3.303 1.649 -1.769
C -1.049 -0.828 -2.142
O -2.025 -0.190 -1.717
C -3.113 -0.880 -1.011
H -0.285 -0.257 -2.653
H -1.009 -1.908 -2.062
H -2.933 -1.951 -1.047
H -4.017 -0.595 -1.532
H -3.082 -0.494 -0.001

Transition state (Å), 226 kJ/mol above it:
C 2.085 -0.304 -0.115
C 0.640 -0.427 0.293
O -0.190 -0.962 -0.407
O 0.460 0.129 1.508
C -0.773 0.307 2.161
O -1.818 0.004 1.678
C -0.525 0.916 3.494
C 2.299 0.939 -0.959
F 1.778 2.017 -0.335
F 1.641 0.809 -2.143
H 2.713 -0.235 0.768
H 2.364 -1.174 -0.705
H -1.472 1.095 3.988
H 0.091 0.241 4.087
H 0.028 1.845 3.372
H 3.348 1.125 -1.173
C -0.695 -0.028 -3.300
O -1.585 0.050 -2.479
C -2.328 -1.545 -0.748
H -0.546 0.768 -4.036
H -0.017 -0.887 -3.331
H -1.822 -2.498 -0.720
H -2.883 -1.278 -1.628
H -2.439 -0.978 0.164

Product (Å), at 43 kJ/mol:
C 2.258 -0.250 0.010
C 0.872 -0.521 0.481
O 0.243 -1.439 -0.105
O 0.430 0.175 1.472
C -0.899 0.906 1.465
O -1.503 0.953 0.467
C -1.075 1.479 2.815
C 2.286 1.065 -0.765
F 1.929 2.084 0.047
F 1.379 1.004 -1.763
H 2.915 -0.161 0.874
H 2.586 -1.058 -0.638
H -2.034 1.982 2.857
H -1.014 0.690 3.562
H -0.267 2.185 3.001
H 3.268 1.271 -1.183
C -1.463 -0.606 -3.656
O -1.252 -0.943 -2.514
C -1.087 -1.909 0.296
H -2.025 0.308 -3.889
H -1.101 -1.202 -4.503
H -1.096 -2.946 -0.010
H -1.809 -1.326 -0.257
H -1.188 -1.811 1.372

Changing bonds at start, saddle and product (Å; atoms numbered as listed): O18–C19 1.47, 2.47, 2.98; O3–C19 3.65, 2.24, 1.47